Computed barriers and reaction energies (gas phase, no zero-point energy; products apart; machine-learned potential)

C([PH2:1])[SH:2] → C1[PH3:1][S:2]1 (rearrangement): broken S2-H3; formed P1-S2, P1-H3; Ea = 41 ± 1 kcal/mol, reaction energy 31 ± 1 kcal/mol

[PH2:1][CH2:2][SH:3] → [PH:1]=[CH2:2].[SH2:3] (loss of hydrogen sulfide): broken P1-H4, C2-S3; formed S3-H4; Ea = 62 ± 1 kcal/mol, reaction energy 20 ± 1 kcal/mol

C([PH2:1])[SH:2] → C1[PH:1][S:2]1.[H:3][H:4] (loss of hydrogen): broken P1-H3, S2-H4; formed P1-S2, H3-H4; Ea = 70 ± 2 kcal/mol, reaction energy 16 ± 1 kcal/mol

P[CH2:1][SH:2] → P[CH:1]=[S:2].[H:3][H:4] (loss of hydrogen): broken C1-H3, S2-H4; formed H3-H4; Ea = 85 ± 1 kcal/mol, reaction energy 35 ± 1 kcal/mol

C/[N:1]=C(\N)[PH:2][CH2:3][NH2:4] → C[NH:1]C(N)=[PH:2].[CH2:3]=[NH:4] (fragmentation): broken P2-C3, N4-H5; formed N1-H5; Ea = 33 ± 1 kcal/mol, reaction energy 25 ± 1 kcal/mol

C/[N:1]=C(\N)[PH:2]C[NH2:3] → C[NH:1]/C(N)=[P:2]\C[NH2:3] (rearrangement): broken P2-H4, N3-H5; formed N1-H5, N3-H4; Ea = 36 ± 1 kcal/mol, reaction energy 1 ± 1 kcal/mol

C/[N:1]=C(\N)[PH:2]CN → C[NH:1]/C(N)=[P:2]/CN ([1,3] hydrogen shift): broken P2-H3; formed N1-H3; Ea = 42 ± 1 kcal/mol, reaction energy 4 ± 1 kcal/mol

C/[N:1]=[C:2](\N)PC[NH2:3] → C[NH:1][C:2]1(N)PC[NH:3]1 (rearrangement): broken N3-H4; formed N1-H4, C2-N3; Ea = 55 ± 1 kcal/mol, reaction energy 13 ± 1 kcal/mol

C/N=[C:1](\[NH2:2])[PH:3]CN → CN=[C:1]=[P:3]CN.[NH3:2] (loss of ammonia): broken C1-N2, P3-H4; formed N2-H4; Ea = 59 ± 1 kcal/mol, reaction energy 25 ± 1 kcal/mol

C/N=[C:1](/PC[NH2:3])[NH2:2] → C/N=[C:1]1/PC[NH:3]1.[NH3:2] (loss of ammonia): broken C1-N2, N3-H4; formed C1-N3, N2-H4; Ea = 74 ± 1 kcal/mol, reaction energy 19 ± 1 kcal/mol

CC([O:3][CH2:2][PH2:1])=[O:4] → CC(=[O:3])[OH:4].[PH:1]=[CH2:2] (loss of acetic acid): broken P1-H5, C2-O3; formed O4-H5; Ea = 41 ± 1 kcal/mol, reaction energy 13 ± 1 kcal/mol

C[C:2](OC[PH2:1])=[O:3] → C[C:2]1([OH:3])OC[PH:1]1 (rearrangement): broken P1-H4; formed P1-C2, O3-H4; Ea = 65 ± 1 kcal/mol, reaction energy 22 ± 1 kcal/mol

PCOC([CH3:1])=[O:2] → PCOC(=[CH2:1])[OH:2] ([1,3] hydrogen shift): broken C1-H3; formed O2-H3; Ea = 74 ± 1 kcal/mol, reaction energy 26 ± 1 kcal/mol

O=[C:2]([O:1]CP)[CH3:3] → O=[C:2]=[CH2:3].PC[OH:1] (loss of ketene): broken O1-C2, C3-H4; formed O1-H4; Ea = 78 ± 1 kcal/mol, reaction energy 41 ± 1 kcal/mol

C[C:2](OC[PH2:1])=[O:3] → C[CH:2]1OC[PH:1][O:3]1 (rearrangement): broken P1-H4; formed P1-O3, C2-H4; Ea = 78 ± 1 kcal/mol, reaction energy 0 ± 1 kcal/mol

C[C:3](=O)[O:2]C[PH2:1] → C1[PH:1][O:2]1.C[CH:3]=O (loss of acetaldehyde): broken P1-H4, O2-C3; formed P1-O2, C3-H4; Ea = 84 ± 1 kcal/mol, reaction energy 36 ± 1 kcal/mol

C/C=C(/[SH:1])[NH:2]C(C)C → C/C=C(/[S-:1])[NH2+:2]C(C)C ([1,3] hydrogen shift): broken S1-H3; formed N2-H3; Ea = 30 ± 1 kcal/mol, reaction energy 16 ± 1 kcal/mol

C/C=[C:1](/[SH:2])[NH:3]C(C)C → CC=[C:1]=[N:3]C(C)C.[SH2:2] (loss of hydrogen sulfide): broken C1-S2, N3-H4; formed S2-H4; Ea = 57 ± 1 kcal/mol, reaction energy 24 ± 1 kcal/mol